Partners for O=C/C=C/[SiH3]: lowest computed barriers found (gas phase, electronic energies; relative to separate molecules; closed-shell steps only; machine-learned potential, ±0.6 kcal/mol)

| partner | products | barrier (kcal/mol) | reaction energy (kcal/mol) |
|---|---|---|---|
| hydrogen bromide | OC(Br)/C=C/[SiH3] | 17.1 | -10.0 |
| vinyl alcohol | O[C@@H]1C[C@H]([SiH3])C=CO1 | 20.8 | -31.1 |
| methyl vinyl ether | CO[C@@H]1C[C@H]([SiH3])C=CO1 | 23.9 | -29.7 |
| furan | [SiH3]/C=C/[C@@H]1O[C@@H]2C=C[C@H]1O2 | 25.8 | 5.2 |
| hydrogen cyanide | [SiH3]C1C=COC=N1 | 29.5 | -13.0 |
| hydroxylamine | O=CCC([SiH3])NO | 41.7 | -14.0 |